Calculated relative energies of isomers, kJ/mol (gas phase, no zero-point energy; best shapes found)

C[C@@H]1/C(=N\O)[C@H]2CN[C@@H]1O2 < C[C@@H]1/C(=N/O)[C@H]2CN[C@@H]1O2 < C/C=C(/CCNC=O)N=O < C[C@@H]1C(N=O)=CCN[C@@H]1O < CC(C=O)/C(=C\CN)N=O < C[C@@H]1[C@H](N=O)[C@@H]2CN2[C@@H]1O < C[C@@H]1/C(=N/[O-])CC=[NH+][C@@H]1O
0, 2 ± 3, 30 ± 3, 52 ± 3, 106 ± 3, 146 ± 3, 181 ± 9

---

O=C1CNBOCO1 < B/N=C/C(=O)OCO < O=CCN1BOCO1 < BN1CC(=O)OCO1 < BN(CC=O)OC=O < BN1C=C(O)OCO1
0, 209 ± 2, 237 ± 2, 311 ± 2, 341 ± 2, 388 ± 2

---

C=C(C#N)C=S < C=C=C=NC=S < C1#CN=CSC1
0, 179 ± 2, 238 ± 2

---

C=CC#CC#N < N#CC=C1C=C1 < C=C=C=C=C=N < N=C=C=C1C=C1 < N#CC1=C=CC1
0, 79 ± 2, 169 ± 2, 239 ± 2, 276 ± 9

---

C=CC(=O)C(=C)CF < C=C1CC=C1OCF < C#C/C(=C/C)OCF < C=C=C(C=C)OCF < C#C/C(=C\C)OCF
0, 93 ± 2, 110 ± 2, 121 ± 2, 125 ± 2

---

CC1CC(F)=NS1 < C/C=C/C(F)=N/S < F/C(=N/S)C1CC1 < CC/C=C(\F)N=S
0, 57 ± 9, 106 ± 9, 151 ± 9